Lowest calculated barriers found (electronic energies, gas phase; relative to separate molecules; ±0.8 kcal/mol)

{
 "reactant": "CC(N)/C=C/F.CSOC(C)=O",
 "reactions_kcal_mol": [
  {
   "product": "C=C(OSC)O[C@H](F)C[C@H](C)N",
   "barrier": 48.8,
   "reaction_energy": 3.2,
   "type": "addition"
  }
 ]
}